Computed reactions, easiest found (electronic energies, gas phase; relative to separate molecules; products apart, ions in contact; closed-shell steps only)

C/C(S)=C\Cl.C=COCNO
→ CC(=S)[C@H](Cl)[C@H](C)OCNO: barrier 20.5 ± 0.8 kcal/mol, energy change -28.2 ± 0.8 kcal/mol  (addition)
→ CC(=S)C(Cl)CCOCNO: barrier 30.7 ± 0.8 kcal/mol, energy change -24.1 ± 0.8 kcal/mol  (addition)
→ C=C(S)[C@H](Cl)[C@H](C)OCNO: barrier 36.9 ± 0.8 kcal/mol, energy change -23.5 ± 0.8 kcal/mol  (addition)
→ C/C(=C\Cl)SCCOCNO: barrier 56.5 ± 0.8 kcal/mol, energy change -21.0 ± 0.8 kcal/mol  (addition)
C[C@H]1[SiH2][Si@@](C)(C=O)C(=O)[C@H]1O
→ C[C@H]1[SiH2][Si@]2(C)C(=O)[C@H]1O[C@H]2O: barrier 44.3 ± 0.8 kcal/mol, energy change 2.6 ± 0.8 kcal/mol
→ C/C=C/C(=O)[Si](C)(C=O)[SiH2]O: barrier 45.2 ± 0.8 kcal/mol, energy change -19.7 ± 0.8 kcal/mol
→ C=C[SiH2][Si](C)(C=O)/C(O)=C/O: barrier 54.7 ± 0.8 kcal/mol, energy change 16.1 ± 0.8 kcal/mol
CP/C=C1\CO1.O=C1NC1CF
→ CP(/C=C1\CO1)O[C@H]1N[C@H]1CF: barrier 51.6 ± 0.8 kcal/mol, energy change -30.1 ± 0.8 kcal/mol  (addition)
C[C@]1(C#N)C[C@@H]2C[C@@]21C
→ C=CC/C(C)=C(\C)C#N: barrier 65.9 ± 2.2 kcal/mol, energy change -11.8 ± 0.7 kcal/mol
→ C=C1CC1CC(C)=C=N: barrier 66.8 ± 0.6 kcal/mol, energy change 35.8 ± 0.6 kcal/mol
→ CC1(C)C=CC1(C)C#N: barrier 78.5 ± 0.6 kcal/mol, energy change -3.5 ± 0.6 kcal/mol
CCCC1CCON(N)O1
→ CCCC(CCO)ON=N: barrier 37.2 ± 0.7 kcal/mol, energy change -26.2 ± 0.7 kcal/mol
→ CCCC(O)CCON=N: barrier 39.9 ± 0.7 kcal/mol, energy change -28.3 ± 0.7 kcal/mol
→ CCCC(=O)CCO[N-][NH3+]: barrier 48.9 ± 0.7 kcal/mol, energy change 13.9 ± 0.7 kcal/mol
→ CC/C=C/CCON(N)O: barrier 81.8 ± 0.7 kcal/mol, energy change 16.3 ± 0.7 kcal/mol
N=CC1=C(O)C/1=C(/[O-])N=[NH2+]
→ N/C=C1\C(=O)\C1=C(\[O-])N=[NH2+]: barrier 16.2 ± 2.1 kcal/mol, energy change -9.9 ± 2.1 kcal/mol  ([1,5] hydrogen shift)
C=C(C)N(S)OCC(Br)CF
→ CC(C)=NS.O=CC(Br)CF: barrier 23.4 ± 0.8 kcal/mol, energy change -33.3 ± 0.8 kcal/mol
→ CC(C)=[N+]([S-])OCC(Br)CF: barrier 29.0 ± 0.8 kcal/mol, energy change -7.8 ± 0.8 kcal/mol  ([1,4] hydrogen shift)
→ C=C(C)N=S.OCC(Br)CF: barrier 39.7 ± 0.8 kcal/mol, energy change -10.6 ± 2.1 kcal/mol
→ Br.C=C(C)N(S)O/C=C\CF: barrier 61.8 ± 0.8 kcal/mol, energy change 19.3 ± 0.8 kcal/mol  (loss of hydrogen bromide)
→ Br.C=C(C)N(S)OC/C=C/F: barrier 65.5 ± 0.8 kcal/mol, energy change 20.4 ± 0.8 kcal/mol  (loss of hydrogen bromide)
C[C@]1(N)CC[C@@H](F)C(=O)C1=O
→ CC(=N)CCC(F)C(O)=C=O: barrier 44.1 ± 0.8 kcal/mol, energy change 24.7 ± 0.8 kcal/mol
→ C[C@]1(N)CC[C@@H](F)C1=O.[C-]#[O+]: barrier 56.7 ± 0.8 kcal/mol, energy change 1.6 ± 0.8 kcal/mol  (loss of carbon monoxide)
→ C[C@@]12CC[C@@H](F)[C@@](O)(N1)C2=O: barrier 57.8 ± 0.8 kcal/mol, energy change 10.6 ± 0.8 kcal/mol
→ C=CC(F)C(=O)/C([O-])=C(/C)[NH3+]: barrier 76.7 ± 0.8 kcal/mol, energy change 44.4 ± 0.8 kcal/mol
→ CC(N)(C/C=C/F)C(=O)C=O: barrier 80.8 ± 0.8 kcal/mol, energy change 22.8 ± 0.8 kcal/mol
OCPS
→ C=PS.O: barrier 51.5 ± 0.3 kcal/mol, energy change 7.7 ± 0.3 kcal/mol  (loss of water)
→ OCP=S.[H][H]: barrier 62.9 ± 0.3 kcal/mol, energy change 24.8 ± 0.3 kcal/mol  (loss of hydrogen)
→ CO.P=S: barrier 63.1 ± 0.3 kcal/mol, energy change 22.8 ± 0.3 kcal/mol  (loss of methanol)
→ C=[PH](O)S: barrier 70.5 ± 0.3 kcal/mol, energy change 4.7 ± 0.3 kcal/mol  ([1,2] shift of a group)
→ OC=P.S: barrier 74.7 ± 0.3 kcal/mol, energy change 28.7 ± 0.3 kcal/mol  (loss of hydrogen sulfide)
C=N[C@H](OC)[C@@H](N)O
→ C=NC(C=O)OC.N: barrier 39.9 ± 0.6 kcal/mol, energy change 15.3 ± 0.6 kcal/mol  (loss of ammonia)
→ C/N=C/C(N)O.C=O: barrier 46.8 ± 0.6 kcal/mol, energy change 9.6 ± 0.6 kcal/mol  (loss of formaldehyde)
→ C/N=C/OC.N=CO: barrier 50.7 ± 0.6 kcal/mol, energy change 1.7 ± 0.6 kcal/mol
→ CO[C@H]1NCN[C@H]1O: barrier 52.6 ± 0.6 kcal/mol, energy change -6.6 ± 0.6 kcal/mol
→ C=NC(C=N)OC.O: barrier 58.5 ± 0.6 kcal/mol, energy change 16.5 ± 0.6 kcal/mol  (loss of water)
CNSC(C)(OC)C(C)C
→ C=C(OC)C(C)C.CNS: barrier 54.7 ± 0.7 kcal/mol, energy change 20.6 ± 0.7 kcal/mol
→ C/[O+]=C(\C)C(C)C.CN[S-]: barrier 56.0 ± 2.1 kcal/mol, energy change 52.6 ± 2.1 kcal/mol  (dissociation)
→ CNSC(C)=C(C)C.CO: barrier 66.7 ± 0.7 kcal/mol, energy change 15.1 ± 0.7 kcal/mol  (loss of methanol)
→ C=O.CN[SH+][C-](C)C(C)C: barrier 71.2 ± 0.7 kcal/mol, energy change 62.3 ± 0.7 kcal/mol  (loss of formaldehyde)
CCC1(CC)OC1N
→ CCC(O)(C=N)CC: barrier 34.7 ± 0.6 kcal/mol, energy change -12.7 ± 0.6 kcal/mol
→ CCC(=O)C(N)CC: barrier 43.6 ± 0.6 kcal/mol, energy change -18.4 ± 0.6 kcal/mol
→ CCC(N)(C=O)CC: barrier 56.4 ± 0.6 kcal/mol, energy change -14.3 ± 0.6 kcal/mol
→ CCC(CC)C(N)=O: barrier 59.0 ± 2.1 kcal/mol, energy change -36.1 ± 0.6 kcal/mol
→ C/C=C(/CC)C(N)O: barrier 61.3 ± 0.6 kcal/mol, energy change -6.0 ± 0.6 kcal/mol
→ CCC1(C(N)O)CC1: barrier 67.2 ± 0.6 kcal/mol, energy change -1.3 ± 0.6 kcal/mol